Isomers by computed energy, kJ/mol (gas phase, no zero-point energy; best shapes found; machine-learned potential)

isomer,energy
N#Cn1cccc1S,0
N#C/N=C\CC=C=S,122 ± 2
N#CN1C(=S)[C@@H]2C[C@@H]21,162 ± 2
N=C=NC(=S)C1C=C1,234 ± 2

isomer,energy
C=C1CC=CCC1,0
C=C[C@@]12CC[C@@H]1C2,138 ± 1
C1=C2CCC(C1)C2,191 ± 1
C1C[C@@]23C[C@@H]1[C@@H]2C3,252 ± 1

isomer,energy
B[C@@]1(C)[C@@H]2[C@H](F)CO[C@@H]21,0
C[C-]1B[F+][C@@H]2CO[C@H]1C2,20 ± 3
B=C(C)[C@H]1COC[C@H]1F,49 ± 3

isomer,energy
O[C@@]12[C@H](S)[C@H]3C[C@@H]1[C@@H]2O3,0
O/C(=C\S)C1C=CCO1,2 ± 3
O[C@H](C=S)[C@@H]1C=CCO1,16 ± 3
O[C@@]1(C=S)[C@@H]2CCO[C@@H]21,55 ± 3
OC(=C=S)C1CCOC1,61 ± 3

isomer,energy
CC1(F)CC[SiH2]C1,0
FC1CCC[SiH2]C1,6 ± 2
C[C@@H]1C[C@H](F)C[SiH2]1,27 ± 2
C=C[SiH2]CC(C)F,86 ± 2

isomer,energy
CO[C@@H]1SC[C@](C)(SCl)[C@H]1C,0
CO[C@@H]1SC[C@@](C)(SCl)[C@H]1C,1 ± 3
CO/C=C(\C)C(C)(CS)SCl,70 ± 3